Lowest calculated barriers found (electronic energies, gas phase; reactants and products apart)

product, barrier, reaction energy (kcal/mol)

# O=C[C@@](Br)(C#CF)[C@@H]([SiH3])Cl
F/C=C1/[C@@H]2O[SiH2][C@@H](Cl)[C@]12Br	37.3 ± 0.8	-47.6 ± 0.7
O=C[C@@]1(Br)/C(=C/F)[SiH2][C@H]1Cl	44.5 ± 0.8	-38.7 ± 0.7
FC1=C2[SiH2][C@@H](Cl)[C@@]2(Br)CO1	46.4 ± 0.7	-41.7 ± 0.7
Br.O=C/C(C#CF)=C(/[SiH3])Cl	49.5 ± 2.1	11.4 ± 0.7  (loss of hydrogen bromide)
O=CC(F)=C=C(Br)C([SiH3])Cl	51.8 ± 0.7	-18.1 ± 0.7  ([1,3] shift of a group)
O=CC(Br)(C#CF)C[SiH2]Cl	60.4 ± 0.7	-43.2 ± 0.7


# CS/C=C(/N)Br.N/C(=C/P)CF
CS[C@@H](C(=N)Br)[C@](N)(CF)CP	31.0 ± 0.8	-23.3 ± 0.8  (addition)
CS[C@H]([C@H](N)Br)[C@@H](P)C(=N)CF	36.1 ± 0.8	-21.8 ± 0.8  (addition)
CSCC(=N)Br.N/C(=C/P)CF	38.1 ± 0.8	-8.1 ± 0.8  (hydrogen shift, carried by another molecule)